Easiest reactions found, calculated (gas phase, no zero-point energy; products apart; machine-learned potential, ±0.02 eV)

{"reactant": "C/N=C\\CCCO", "reactions_ev": [{"product": "CNC1CCCO1", "barrier": 2.17, "reaction_energy": -0.45}, {"product": "C=CC/C=N\\C.O", "barrier": 3.2, "reaction_energy": 0.55, "type": "loss of water"}, {"product": "C=CN=C.CCO", "barrier": 3.42, "reaction_energy": 0.92, "type": "loss of ethanol"}, {"product": "CCCO/C=N\\C", "barrier": 4.1, "reaction_energy": -0.14}]}